Calculated reaction energies (gas phase, electronic energies; products apart; from a machine-learned potential, ±0.6 kcal/mol)

reaction, reaction energy (kcal/mol)
CN(C(=O)O)C1CN1>>CNC1CN1.O=C=O  +3.6
CN(C(=O)O)C1CN1>>C1=NC1.CN=C(O)O  +47.5
CN(C(=O)O)C1CN1>>CN(CC=N)C(=O)O  -15.1
CN(C(=O)O)C1CN1>>C1=NC1.CNC(=O)O  +27.4